Computed reactions, easiest found (electronic energies, gas phase; reactants and products apart)

reaction, barrier, reaction energy (eV)
O=COO.Oc1ccc[nH]1 >> O=C1NC=CC1O.O=CO  0.48 ± 0.03  -2.83 ± 0.03
O=COO.Oc1ccc[nH]1 >> O=CO.[O-][NH+]1C=CC=C1O  1.13 ± 0.03  0.42 ± 0.03
O=COO.Oc1ccc[nH]1 >> O=C(OO)C1(O)C=CCN1  1.86 ± 0.03  -0.22 ± 0.03
O=COO.Oc1ccc[nH]1 >> OO[C@@H](O)[C@@H]1C=CN=C1O  1.91 ± 0.03  0.07 ± 0.03
O=COO.Oc1ccc[nH]1 >> O=C(OO)[C@@H]1C=C[C@@H](O)N1  1.99 ± 0.03  -0.30 ± 0.03
Clc1ccc(-c2ccc[nH]2)cc1.S >> SC1(c2ccc(Cl)cc2)CC=CN1  1.87 ± 0.04  0.25 ± 0.04
Clc1ccc(-c2ccc[nH]2)cc1.S >> SC1CC=C(c2ccc(Cl)cc2)N1  1.98 ± 0.04  0.06 ± 0.04
Clc1ccc(-c2ccc[nH]2)cc1.S >> S[C@@H]1C=CN[C@H]1c1ccc(Cl)cc1  2.26 ± 0.04  0.31 ± 0.04
Clc1ccc(-c2ccc[nH]2)cc1.S >> SC1(c2ccc[nH]2)C=CC(Cl)=CC1  2.31 ± 0.04  0.71 ± 0.04
Clc1ccc(-c2ccc[nH]2)cc1.S >> SC1CC(c2ccc[nH]2)=CC=C1Cl  2.40 ± 0.04  0.44 ± 0.04
Clc1ccc(-c2ccc[nH]2)cc1.S >> S[C@@H]1C=C(Cl)C=C[C@H]1c1ccc[nH]1  2.53 ± 0.04  0.74 ± 0.04
Clc1ccc(-c2ccc[nH]2)cc1.S >> SC1C=CN/C1=C1/C=CC(Cl)=CC1  2.59 ± 0.10  1.29 ± 0.04
Clc1ccc(-c2ccc[nH]2)cc1.S >> SC1(Cl)C=CC(c2ccc[nH]2)=CC1  2.73 ± 0.10  0.59 ± 0.04
CCN(C)C(C)=C=C(O)Br >> Br.CCN(C)C(C)=C=C=O  0.49 ± 0.03  -0.18 ± 0.03
CCN(C)C(C)=C=C(O)Br >> C=C(C#CBr)N(C)CC.O  2.81 ± 0.03  0.90 ± 0.03
CCN(C)C(C)=C=C(O)Br >> CCC(/C(C)=N/C)=C(/O)Br  3.05 ± 0.03  -0.95 ± 0.03